Easiest reactions found, calculated (electronic energies, gas phase; products apart; closed-shell steps only; machine-learned potential)

# FC(S)c1ccccc1

| product | barrier (eV) | reaction energy (eV) | kind |
|---|---|---|---|
| F.S=Cc1ccccc1 | 1.93 ± 0.03 | +0.29 ± 0.03 | loss of hydrogen fluoride |
| FC=S.c1ccccc1 | 3.51 ± 0.03 | +0.89 ± 0.03 |  |
| FC(S)=C1C=CCC=C1 | 4.25 ± 0.03 | +1.13 ± 0.03 | [1,5] hydrogen shift |

* * *

# Clc1ccc(Cc2ccccc2)cc1

| product | barrier (eV) | reaction energy (eV) | kind |
|---|---|---|---|
| ClC1=CC=C2CC3=C[C@H]4C=C[C@@H]3[C@@H]2[C@@H]14 | 4.06 ± 0.05 | +3.18 ± 0.05 |  |
| Clc1ccc(/C=C2/C=CC=CC2)cc1 | 4.35 ± 0.04 | +1.19 ± 0.04 | hydrogen shift |
| Clc1ccc2c(c1)C1C=CCC(=C1)C2 | 4.57 ± 0.04 | +2.71 ± 0.04 |  |
| ClC1=CCC2=CC1c1ccccc1C2 | 4.60 ± 0.04 | +2.66 ± 0.04 |  |

* * *

# O=C(O)C(S)c1ccccc1

| product | barrier (eV) | reaction energy (eV) | kind |
|---|---|---|---|
| O=C=O.SCc1ccccc1 | 3.23 ± 0.03 | -0.31 ± 0.03 | loss of carbon dioxide |
| O.O=C=C(S)c1ccccc1 | 3.38 ± 0.03 | +1.38 ± 0.03 | loss of water |

* * *

# COC(=O)[C@H](c1ccccc1)[C@@H]1CO1

| product | barrier (eV) | reaction energy (eV) | kind |
|---|---|---|---|
| COC(=O)C(CC=O)c1ccccc1 | 2.77 ± 0.09 | -1.06 ± 0.02 |  |

* * *

# C=C(C)C([SiH3])c1ccccc1

| product | barrier (eV) | reaction energy (eV) | kind |
|---|---|---|---|
| C=C(C)/C([SiH3])=C1/C=CC=CC1 | 4.01 ± 0.04 | +1.26 ± 0.03 | hydrogen shift |

* * *

# [SiH3]C([SiH3])c1ccccc1

| product | barrier (eV) | reaction energy (eV) | kind |
|---|---|---|---|
| [SiH3]C1[SiH2]C12C=CCC=C2 | 2.76 ± 0.03 | +1.81 ± 0.03 |  |